Computed reactions, easiest found (gas phase, no zero-point energy; products apart; closed-shell steps only)

Start: C=CC1(/C=N/N)CN1
* C=C[C-](/C=N/N)[NH+]=C, energy change +6.3 ± 0.6 kcal/mol; Ea = 38.8 ± 2.1 kcal/mol  (ring opening)
* C=C/C(C=N)=C/NN, energy change -17.2 ± 0.6 kcal/mol; Ea = 47.8 ± 2.1 kcal/mol
* C=CC1(C#N)CN1.N, energy change -16.2 ± 0.6 kcal/mol; Ea = 59.4 ± 0.6 kcal/mol  (loss of ammonia)
* C=NC(=C\C)/C=N/N, energy change -12.2 ± 0.6 kcal/mol; Ea = 70.3 ± 0.6 kcal/mol

Start: C[C@]1(C=O)NC[C@@]1(C)N
* CC(=N)CN/C(C)=C\O, energy change -2.6 ± 0.7 kcal/mol; Ea = 24.9 ± 0.7 kcal/mol
* CC1=[NH+]C[C@@](C)(N)[C@@H]1[O-], energy change +19.2 ± 0.7 kcal/mol; Ea = 32.8 ± 0.6 kcal/mol  ([1,2] shift of a group)
* C/C(=C/O)N/C=C(\C)N, energy change +2.0 ± 0.6 kcal/mol; Ea = 41.0 ± 0.6 kcal/mol
* C=C(N)CN/C(C)=C/O, energy change +3.7 ± 0.6 kcal/mol; Ea = 43.9 ± 0.6 kcal/mol
* C[C@@]12CN[C@]1(C)[C@H](O)N2, energy change +10.6 ± 0.6 kcal/mol; Ea = 50.4 ± 0.6 kcal/mol
* CNC(C)(C=O)C(C)=N, energy change -5.3 ± 0.6 kcal/mol; Ea = 87.0 ± 0.6 kcal/mol

Start: C[C@@]12O[C@@H]1C[C@@H]2C#N
* C[C@]1(C=O)C[C@@H]1C#N, energy change -21.5 ± 0.6 kcal/mol; Ea = 48.9 ± 0.6 kcal/mol
* C=C1[C@H](O)C[C@@H]1C#N, energy change -9.8 ± 0.6 kcal/mol; Ea = 64.9 ± 0.6 kcal/mol
* C=C1OC1CC=C=N, energy change +29.4 ± 0.6 kcal/mol; Ea = 66.8 ± 0.6 kcal/mol
* C[C@@]1(O)C=C[C@@H]1C#N, energy change -9.9 ± 0.6 kcal/mol; Ea = 67.2 ± 0.6 kcal/mol

Start: CC1C(=O)CN(N)/C1=N/C#N
* CC1=C(N=C=N)N(N)CC1=O, energy change +10.7 ± 0.8 kcal/mol; Ea = 59.6 ± 0.8 kcal/mol  ([1,5] hydrogen shift)
* CC1C([O-])=CN([NH3+])/C1=N/C#N, energy change +54.5 ± 0.8 kcal/mol; Ea = 63.1 ± 0.8 kcal/mol  ([1,3] hydrogen shift)
* CN=C=NC1=CC(=O)CN1N, energy change +20.6 ± 0.8 kcal/mol; Ea = 86.0 ± 2.2 kcal/mol  ([1,5] shift of a group)